Isomers, calculated energies in eV (gas phase, no zero-point energy; best shapes found)

isomer,energy
CNC1CCSNC1,0.00
CCSNC/C=N/C,0.52 ± 0.02
C/N=C/CCSNC,0.54 ± 0.02
C=NSCCCNC,0.71 ± 0.02
CNC1CC[NH+]([S-])C1,0.72 ± 0.03

isomer,energy
CSc1cn[nH]n1,0.00
CSc1cnn[nH]1,0.21 ± 0.02
CSC1C=NN=N1,1.23 ± 0.02
C[SH+]c1cn[n-]n1,2.14 ± 0.02

isomer,energy
CC(S)(Cl)C(=S)SN,0.00
CC(Cl)(SN)C(=S)S,0.09 ± 0.02
CC1(Cl)SNC1(S)S,0.68 ± 0.03

isomer,energy
C=C1B(C)CC1(C)C=O,0.00
C=CC1(C)C=[O+][B-](=C)C1,0.31 ± 0.03
C=CC(C)(C=O)/C=B/C,0.93 ± 0.03

isomer,energy
C#CCC1=CC=CC1,0.00
C=C=CC1C=CC=C1,0.06 ± 0.01
C#CCC1C=CC=C1,0.07 ± 0.01

isomer,energy
N#CC/N=N/Cl,0.00
Cl/N=N/C1=NC1,1.80 ± 0.02
ClN1N=C2CN21,4.23 ± 0.02

isomer,energy
N#C[SiH]1C=C(F)CC1,0.00
CC[Si]1(C#N)C=C1F,1.63 ± 0.03
CC[SiH](C#N)C#CF,1.85 ± 0.02

isomer,energy
C[C@H]1CC[C@H](Cl)O[SiH2]1,0.00
C[C@@]1([SiH3])CC[C@H](Cl)O1,1.66 ± 0.02
C=C([SiH3])CCC(O)Cl,2.08 ± 0.02
CC(O)([SiH3])C/C=C/Cl,2.34 ± 0.02

isomer,energy
CC1=NC(=O)CC1=O,0.00
C=C1N=C(C)C(=O)O1,0.03 ± 0.02
C=c1[nH]c(=C)c(=O)o1,0.41 ± 0.02
CC(=C=O)N1CC1=O,2.62 ± 0.03

isomer,energy
O=Cn1nccn1,0.00
O=Cn1ccnn1,0.08 ± 0.02
O=CC1C=NN=N1,1.46 ± 0.02